Loss of methanol: 12 computed examples (gas phase, no zero-point energy; products apart; closed-shell steps only)

(barrier, reaction energy; kJ/mol)
- COC1NC/C(=N\N)O1 → CO.N/N=C1\CN=CO1: 221 ± 3, 55 ± 3
- C=C(OC)C1=C(C)CO1 → C#CC1=C(C)CO1.CO: 343 ± 2, 153 ± 2
- COC(N)(N)C#CN(C)S → CN(S)C#CC(=N)N.CO: 180 ± 3, 21 ± 3
- COC(C)(C=O)N=C(C)C → C=C(C)/N=C(\C)C=O.CO: 225 ± 3, 60 ± 3
- C/N=C(OC)/C(=C\N)SNC → CN=C=C(C=N)SNC.CO: 164 ± 3, 124 ± 3
- C=C(Cl)C(C)(CCC)OC → C=C(Cl)C(=C)CCC.CO: 289 ± 3, 65 ± 3
- COC(C)(C=O)N=C(C)C → C=C(C)/N=C(/C)C=O.CO: 223 ± 3, 70 ± 3
- COC/C(C)=C\NO → C=C(C)/C=N/O.CO: 164 ± 2, -7 ± 2
- COC(C)(C=O)N=C(C)C → CC(=C=O)N=C(C)C.CO: 286 ± 3, 80 ± 3
- CO[C@]12OC=CN[C@@H]1P2 → C1=COC2=PC2N1.CO: 181 ± 3, 10 ± 3
- COC(O)C#CONC(O)O → CO.O=CC#CONC(O)O: 199 ± 3, 53 ± 3
- COC(O)(O)C(C)N → CC(N)C(=O)O.CO: 168 ± 2, 19 ± 2